Loss of propene, calculated barrier and reaction energy (gas phase, electronic energies; products apart; closed-shell steps only; from a machine-learned potential)

barrier, reaction energy in kJ/mol
- CCCCCC(C)CF → C=CC.CCC(C)CF: 396 ± 9, 96 ± 3
- C/C=N\CC(C)C → C=CC.C=NCC: 251 ± 2, 112 ± 2
- CCCCP(=O)(O)O → C=CC.C=P(O)(O)O: 359 ± 2, 273 ± 2
- C=NC(CCC)ONC → C/N=C/ONC.C=CC: 235 ± 3, 69 ± 3
- CC(C)N=C=C=S → C=CC.N#CC=S: 139 ± 9, -34 ± 9
- C=CC/N=C/C(C)(C)C → C=CC.CC(C)(C)C#N: 188 ± 3, -11 ± 3
- CCCCP(C)(C)=O → C=CC.C=P(C)(C)O: 352 ± 2, 245 ± 2
- CCOC(=O)OC(C)C → C=CC.CCOC(=O)O: 207 ± 2, 79 ± 2
- C=NCC(C)C → C=CC.C=NC: 246 ± 2, 109 ± 2
- CCC/C(=C\C=O)CO → C=CC.O=C/C=C/CO: 310 ± 9, 104 ± 2
- C=C(C)OC1=C(C)CC1 → C=C1CCC1=O.C=CC: 309 ± 2, 34 ± 2
- CCCC(OC)C(C)=O → C=CC.CO/C=C(/C)O: 268 ± 2, 137 ± 2